Calculated start, saddle point and product (electronic energies, gas phase; machine-learned potential, ±0.6 kcal/mol)

CCC(C)=C=NC(C)N → CC=N.CCC(C)C#N

Start (Å)
C 1.331 1.698 -1.874
C -0.143 1.427 -1.579
C -0.427 -0.021 -1.263
C -0.220 -1.053 -2.340
C -0.876 -0.366 -0.078
N -1.375 -0.677 0.998
C -0.518 -1.040 2.159
C -0.916 -0.144 3.314
N 0.908 -0.986 1.961
H 1.494 2.754 -2.087
H 1.674 1.129 -2.737
H 1.951 1.421 -1.022
H -0.743 1.719 -2.446
H -0.471 2.049 -0.746
H -0.492 -2.047 -1.993
H 0.820 -1.082 -2.669
H -0.831 -0.816 -3.213
H -0.789 -2.071 2.385
H -0.645 0.889 3.090
H -0.396 -0.453 4.218
H -1.990 -0.187 3.473
H 1.202 -0.036 1.774
H 1.186 -1.544 1.164

Saddle point (Å), 27 kcal/mol above the start
C 1.521 1.405 -1.774
C 0.026 1.278 -1.501
C -0.368 -0.112 -1.037
C -0.148 -1.244 -2.017
C -1.449 -0.211 -0.177
N -2.089 -0.360 0.807
C -0.353 -0.876 2.105
C -0.815 -0.172 3.332
N 0.710 -0.487 1.420
H 1.774 2.419 -2.077
H 1.839 0.734 -2.570
H 2.104 1.162 -0.884
H -0.524 1.534 -2.413
H -0.273 2.005 -0.745
H -0.522 -2.186 -1.622
H 0.914 -1.369 -2.228
H -0.653 -1.054 -2.969
H -0.676 -1.895 1.945
H -0.688 0.905 3.226
H -0.232 -0.507 4.193
H -1.863 -0.383 3.516
H 0.996 0.454 1.678
H 0.506 -0.475 0.283

Product (Å), -13 kcal/mol from the start
C 1.494 1.013 -2.046
C 0.129 0.915 -1.386
C -0.231 -0.524 -0.995
C -0.388 -1.459 -2.194
C -1.464 -0.517 -0.199
N -2.434 -0.495 0.430
C 0.138 -0.288 2.553
C -0.828 0.325 3.512
N 1.117 0.280 1.969
H 1.749 2.054 -2.243
H 1.526 0.483 -2.997
H 2.264 0.597 -1.396
H -0.647 1.306 -2.048
H 0.117 1.525 -0.482
H -0.687 -2.455 -1.874
H 0.557 -1.543 -2.727
H -1.142 -1.078 -2.882
H -0.031 -1.338 2.314
H -0.575 1.364 3.716
H -0.838 -0.232 4.449
H -1.832 0.274 3.089
H 1.179 1.254 2.266
H 0.557 -0.895 -0.335

Changing bonds at start, saddle and product (Å; atoms numbered as listed): N6–C7 1.49, 2.23, 3.34; N9–H23 1.01, 1.16, 2.65; C3–H23 3.29, 1.62, 1.09